Calculated start, saddle point and product (gas phase, electronic energies; ±0.8 kcal/mol)

OCN1CC1c1ccccc1 → C=O.c1ccc(C2CN2)cc1 (loss of formaldehyde)

Start (Å)
C 1.85 -0.95 0.55
N 0.65 -1.09 1.37
C 0.50 -0.88 -0.07
C 0.39 -2.45 1.80
O -0.98 -2.65 1.99
C -0.09 0.40 -0.53
C -0.62 0.50 -1.81
C -1.15 1.70 -2.28
C -1.16 2.82 -1.45
C -0.63 2.73 -0.16
C -0.10 1.53 0.30
H 2.40 -0.03 0.70
H 2.44 -1.83 0.37
H 0.19 -1.75 -0.64
H 0.69 -3.19 1.04
H 0.96 -2.62 2.71
H -1.29 -1.94 2.56
H -0.62 -0.38 -2.46
H -1.56 1.76 -3.27
H -1.57 3.75 -1.81
H -0.64 3.59 0.48
H 0.29 1.45 1.30

Saddle point (Å), 45.9 kcal/mol above the start
C 1.81 -0.85 0.84
N 0.49 -1.32 1.23
C 0.70 -0.85 -0.15
C 0.07 -2.72 1.72
O -0.79 -2.28 2.66
C 0.02 0.39 -0.57
C -0.41 0.52 -1.89
C -1.04 1.68 -2.32
C -1.26 2.72 -1.44
C -0.84 2.60 -0.11
C -0.21 1.45 0.32
H 2.11 0.10 1.28
H 2.58 -1.61 0.77
H 0.71 -1.65 -0.87
H -0.37 -3.26 0.86
H 0.97 -3.24 2.07
H -0.28 -1.08 2.07
H -0.25 -0.30 -2.59
H -1.37 1.76 -3.35
H -1.76 3.62 -1.77
H -1.02 3.41 0.58
H 0.10 1.36 1.35

Product (Å), 16.0 kcal/mol from the start
C 2.01 -0.69 0.66
N 0.76 -1.44 0.83
C 0.99 -0.69 -0.42
C -0.54 -3.35 2.45
O -1.07 -2.60 3.23
C 0.19 0.51 -0.73
C -0.22 0.74 -2.04
C -0.99 1.85 -2.37
C -1.37 2.75 -1.37
C -0.97 2.53 -0.06
C -0.19 1.42 0.26
H 2.13 0.23 1.22
H 2.90 -1.29 0.56
H 1.18 -1.34 -1.27
H -1.03 -3.65 1.51
H 0.45 -3.79 2.64
H 0.12 -0.91 1.41
H 0.06 0.03 -2.81
H -1.31 2.01 -3.39
H -1.97 3.61 -1.62
H -1.25 3.22 0.72
H 0.11 1.27 1.29

Changing bonds at start, saddle and product (Å; atoms numbered as listed): N2–C4 1.45, 1.54, 2.82; O5–H17 0.96, 1.43, 2.74; N2–H17 2.43, 1.17, 1.02